Computed reactions and their energies (electronic energies, gas phase; reactants and products apart; closed-shell steps only)

reaction, reaction energy (kJ/mol)
CC(=O)N[C@H]1O[C@@H]1S(C)(=O)=O >> CC(=O)/N=C\C(O)S(C)(=O)=O  -30 ± 3
COc1ccc(C2CO2)cc1.[SiH4] >> COc1ccc(CCO[SiH3])cc1  -262 ± 4
COc1ccc(C2CO2)cc1.[SiH4] >> CO[C@@H]1C=C[C@]([SiH3])([C@H]2CO2)C=C1  43 ± 4
COc1ccc(C2CO2)cc1.[SiH4] >> CO[C@@]1([SiH3])C=C[C@@H]([C@H]2CO2)C=C1  62 ± 4
COc1ccc(C2CO2)cc1.[SiH4] >> COc1ccc(C(C)O[SiH3])cc1  -273 ± 4
COc1ccc(C2CO2)cc1.[SiH4] >> C.[SiH3]Oc1ccc(C2CO2)cc1  -176 ± 4
COc1ccc(C2CO2)cc1.[SiH4] >> COC1=CC=C([C@H]2CO2)[C@H]([SiH3])C1  6 ± 4
Br.FCC1CO1 >> OCC(Br)CF  -142 ± 2
Br.FCC1CO1 >> OC(CF)CBr  -146 ± 2
C=CO.CC#CC1CO1 >> CC(=C=C1CO1)CCO  -54 ± 2
C=CO.CC#CC1CO1 >> C=C=C([C@H](C)O)[C@@H]1CO1  -97 ± 2
C=CO.CC#CC1CO1 >> CC1=C=CCOC(O)C1  -151 ± 2
C=CO.CC#CC1CO1 >> CC1=C=COCCC1O  -133 ± 2
C=CO.CC#CC1CO1 >> C=CO/C(=C/C)C1CO1  -104 ± 2